[1,3] hydrogen shift: 6 computed examples (gas phase, no zero-point energy; closed-shell steps only)

(reaction energy, barrier; kcal/mol)
O=[N+]([O-])NCCCCBr → [O-]/[N+](O)=N\CCCCBr: +7.6 ± 0.6, 39.2 ± 0.6
NC(=O)CCCCOS(=O)(=O)O → N=C(O)CCCCOS(=O)(=O)O: +16.6 ± 0.8, 46.9 ± 0.8
CCc1[nH]c(=S)n(C#N)c1O → CCC1NC(=S)N(C#N)C1=O: -16.3 ± 0.8, 66.5 ± 0.8
CCCCN[N+](=O)[O-] → CCCC/N=[N+](\[O-])O: +7.5 ± 0.6, 38.3 ± 0.6
CS(=O)C/N=C/c1ccncc1 → C[S+](O)/C=N/C=C1C=C[N-]C=C1: +21.3 ± 0.8, 45.5 ± 0.8
CC/C=N/C → C/C=C\NC: +4.7 ± 0.4, 71.9 ± 0.3